Calculated reactions, lowest barriers found (gas phase, electronic energies; reactants and products apart; closed-shell steps only; from a machine-learned potential, ±0.8 kcal/mol)

CCOC(=N)N.FC1PCSS1

| product | barrier (kcal/mol) | reaction energy (kcal/mol) | kind |
|---|---|---|---|
| CCO[C@@H](N)NP1CSS[C@H]1F | 55.7 | -15.1 | addition |
| CC.N=C(N)OP1CSSC1F | 76.6 | -18.5 |  |
| CCOP1CSSC1F.N=CN | 81.4 | -5.9 |  |